[3+2] cycloaddition, calculated (gas phase, electronic energies; relative to separate molecules; machine-learned potential)

(barrier; kcal/mol)
C=[O+][O-].Fc1ccc(C2CO2)cc1 → FC1=CC=C([C@@H]2CO2)[C@H]2COO[C@@H]12: 6.3 ± 0.9
O=[O+][O-].c1coc(C2CO2)c1 → C1=C([C@@H]2CO2)O[C@@H]2OOO[C@H]12: 4.9 ± 0.8
C#[N+][O-].C=CCC1CO1 → C1=NO[C@@H](C[C@@H]2CO2)C1: 12.6 ± 0.6
C=CCC1CO1.C=[N+]=[N-] → C1N=NCC1CC1CO1: 14.8 ± 0.6
O=CC1CO1.[N-]=[N+]=N → C1O[C@@H]1[C@H]1NN=NO1: 22.9 ± 0.6
CN=[N+]=[N-].c1ccc(C2CO2)cc1 → CN1N=N[C@@]2([C@H]3CO3)C=CC=C[C@@H]12: 34.8 ± 0.9
C=[O+][O-].NC(=O)C1CO1 → N[C@@]1([C@@H]2CO2)OCOO1: -3.0 ± 0.7
C=[O+][O-].Fc1ccc(C2CO2)cc1 → FC1=C[C@@H]2COO[C@]2([C@@H]2CO2)C=C1: 8.1 ± 0.9
C=[N+](C)[O-].c1coc(C2CO2)c1 → CN1C[C@@H]2OC([C@H]3CO3)=C[C@@H]2O1: 18.0 ± 0.9
C=[O+][O-].Fc1ccc(C2CO2)cc1 → FC1=CC=C([C@@H]2CO2)[C@H]2OOC[C@@H]12: 8.3 ± 0.9
C=CCC1CO1.C=[O+][O-] → C1OOCC1CC1CO1: 0.7 ± 0.4
O=[O+][O-].c1coc(C2CO2)c1 → C1=C[C@@H]2OOO[C@]2([C@@H]2CO2)O1: 4.2 ± 0.8